[1,3] hydrogen shift: 6 computed examples (electronic energies, gas phase; closed-shell steps only; ±0.5 kcal/mol)

reaction energy, barrier in kcal/mol
N[C@H](S)[C@H](Br)[C@H]1CN1 → [NH3+][C@H]([S-])[C@H](Br)[C@H]1CN1: 19.7, 30.8
CC1=N[NH2+]C([O-])=C1 → Cc1cc(O)[nH]n1: -20.9, 41.4
C/C(=N\NC=O)C(C)O → C/C(=N\N=C\O)C(C)O: 6.9, 43.3
CNC/C=C/N=C/N → CNC/C=C/NC=N: 0.9, 46.6
CNC=C=CNN → CN/C=C\C=N\N: -26.2, 47.3
OC[N+]#CC1=CC1 → [OH+]=C/N=C\C1=CC1: -6.6, 58.8